Computed activation energies (gas phase, electronic energies; relative to separate molecules; closed-shell steps only; machine-learned potential)

reactant: CO[C@@]1(C)NC[C@H]1C
product: C=C1NCC1C.CO
barrier: 58 ± 1 kcal/mol

reactant: CO[C@@]1(C)NC[C@H]1C
product: C/C=C(/C)OC.C=N
barrier: 70 ± 1 kcal/mol

reactant: CO[C@@]1(C)NC[C@H]1C
product: C=CC.COC(C)=N
barrier: 71 ± 1 kcal/mol

---

reactant: C1=C(c2cccs2)CC1.C=COC
product: CO[C@@H]1C[C@@]2(C3=CCC3)C=C[C@@H]1S2
barrier: 39 ± 1 kcal/mol

---

reactant: C[C@@H]1P[C@H]([C@@](C)(N)O)N1S
product: CC(=O)[C@H]1P[C@@H](C)N1S.N
barrier: 42 ± 1 kcal/mol

reactant: C[C@@H]1P[C@H]([C@@](C)(N)O)N1S
product: CC(=N)[C@H]1P[C@@H](C)N1S.O
barrier: 60 ± 1 kcal/mol

reactant: C[C@@H]1P[C@H]([C@@](C)(N)O)N1S
product: CC(N)(O)/C=N\S.CC=P
barrier: 65 ± 2 kcal/mol

---

reactant: CC[Si@@]1(C)CC=CC[C@@H]1S
product: CC[Si@@]1(C)C[C@H]2CC[C@@H]1S2
barrier: 51 ± 2 kcal/mol

reactant: CC[Si@@]1(C)CC=CC[C@@H]1S
product: C/C=C\C[Si](C)(C=S)CC
barrier: 80 ± 1 kcal/mol